Calculated reaction energies (gas phase, electronic energies; relative to separate molecules; products apart, ions in contact; closed-shell steps only; machine-learned potential)

CCC(C)/C(=N/P)C1=CNC1

| product | reaction energy (kcal/mol) |
|---|---|
| CCC(C)C(N=P)=C1CNC1 | 6.3 ± 0.8 |
| C=C(C=N)/C(=N\P)C(C)CC | -14.9 ± 0.8 |
| CC/C(C)=C(\NP)C1=CNC1 | 4.8 ± 0.8 |

---

C=C1NC1=C=O.NC(=C=O)CO

| product | reaction energy (kcal/mol) |
|---|---|
| C=C1[NH+]=C1C(=O)/C([O-])=C(/N)CO | -21.5 ± 2.2 |
| C=C1N/C1=C(/O)C(=O)C(=N)CO | -46.3 ± 0.8 |

---

CC1(C)CCOC=C1ON

| product | reaction energy (kcal/mol) |
|---|---|
| C=C.CC(C)=C(C=O)ON | 26.0 ± 0.7 |
| CC1(C)CCOC=C1[NH2+][O-] | 16.4 ± 0.7 |
| C=CC(C)(C)C(C=O)ON | 6.2 ± 0.7 |

---

CPC(F)(Cl)CN

| product | reaction energy (kcal/mol) |
|---|---|
| C/P=C(\F)CN.Cl | 17.6 ± 0.5 |
| CP/C(F)=C/N.Cl | 11.9 ± 0.5 |
| C/P=C(/F)CN.Cl | 20.0 ± 0.5 |
| CPC(N)(F)CCl | -4.9 ± 0.5 |
| C/P=C(\Cl)CN.F | 10.3 ± 0.5 |
| C[PH](F)=C(Cl)CN | 0.0 ± 0.5 |
| C/P=C(/Cl)CN.F | 13.3 ± 0.5 |
| CP/C(Cl)=C/N.F | 2.5 ± 0.5 |
| C=N.CPC(F)Cl | 26.9 ± 0.5 |

---

C=C/C=C/P1C(=N)C1=S

| product | reaction energy (kcal/mol) |
|---|---|
| C=C/C=C/P=C1/SC1=N | -14.7 ± 0.6 |
| C=CC1C=PC(=C=S)N1 | -21.7 ± 0.6 |
| C=CC=C=PC(=N)C=S | -7.5 ± 0.6 |

---

C=C/C=C(C)/N=C/C

| product | reaction energy (kcal/mol) |
|---|---|
| C=C[C@@H]1C(C)=N[C@H]1C | 6.3 ± 0.6 |
| C=C(/C=C\C)/N=C/C | 3.1 ± 0.6 |
| C=C/C=C(\C)NC=C | 3.6 ± 0.6 |
| C/C=C\C1(C)N=C1C | 18.6 ± 0.6 |

---

CC#CCC(F)=C=NCC

| product | reaction energy (kcal/mol) |
|---|---|
| CC#C/C=C(/F)[C]NCC | 11.4 ± 0.7 |

---

[O-][C@@H](F)[C@H]1CO1

| product | reaction energy (kcal/mol) |
|---|---|
| C=C[O-].O=CF | -20.4 ± 0.4 |
| O=CC(F)C[O-] | -2.6 ± 0.4 |